Isomers, calculated energies in kJ/mol (gas phase, electronic energies; best shapes found; from a machine-learned potential, ±3 kJ/mol)

C=CC1=C(C)C(CC)CO1  0
C=C1/C(=C\C)OCC1CC  14
C=C(C#CC)C(CC)CO  113

---

CCC/C(=N/O)[Si](C)(O)Br  0
CCC/C(=[NH+]/[O-])[Si](C)(O)Br  28
CCC[C@@H](N=O)[Si@@](C)(O)Br  72
CCC[C@@H](N=O)[Si@](C)(O)Br  74
CCC/C=N/[OH+][Si](C)([O-])Br  103

---

CC(CCl)CCC(=O)O  0
C[C@@H]1CC[C@](O)(Cl)OC1  40
CCC(C)COC(=O)Cl  48
CC(CO)CCC(=O)Cl  68
CC(CO)C/C=C(/O)Cl  146

---

CC[C@@H]1OCC[C@H]1Br  0
C=C[C@@H](Br)[C@@H](O)CC  33
C/C=C\C(Br)CCO  42
CC/C=C(\Br)CCO  45

---

CCCC1=C/C(=N/N)C1  0
C=C(/C=C/CCC)N=N  2
CCCC1C=C(N=N)C1  29
CCC[C@@H]1CC2=NN[C@H]21  138
CCC[C@@H]1CC2=[N+]([NH-])[C@H]21  300

---

C=C(C=N)C1CCOC1  0
CC(=C=N)C1CCOC1  35
CC(N)=C=C1CCOC1  59
NC1=C(C2CCOC2)C1  136
C=C([C]N)C1CCOC1  145
C=C(CCO)C1=C(N)C1  148
CCOC/C=C1\CC1=N  192

---

COC(=S)C(C)C  0
CCCC(=S)OC  5
CO[C@@]1(S)C[C@H]1C  106

---

N=CC1SCC=C1Cl  0
N/C=C(/Cl)C1=CCS1  61
C=CC(=S)C(Cl)C=N  69
N=CC(Cl)C1=CCS1  77
N=CC(Cl)=C=CCS  131

---

C/C=C(/P=O)C(C)=O  0
CC(=O)/C=C(\C)P=O  5
CC(=O)C1=P(O)=C1C  53
C=C(O)C1=P(O)=C1C  88
CC1=C2C(C)(O)P12=O  101
C=C1/C(=C(/C)O)P1O  116

---

CCC1=CC=CC1=N  0
CC/C=C1\CC1C#N  88
CCC#CCC=C=N  174